Calculated reactions (gas phase, no zero-point energy; reactants and products apart; closed-shell steps only; from a machine-learned potential)

reactant: CO[C@@H]1[C@H](OC)[CH2:1][CH2:2][O:3]1
product: CO[C@H]([C@H](OC)[CH:1]=[CH2:2])[OH:3]
bonds: broken C1–H4, C2–O3; formed O3–H4
reaction energy: 7.7 ± 0.4 kcal/mol
barrier: 86.2 ± 0.4 kcal/mol

reactant: C1C[C@@H]([O:2][CH3:1])[C@@H](O[CH3:3])O1
product: C1C[C@@H]2[C@H](O1)O[CH2:3][O:2]2.[CH4:1]
bonds: broken C1–O2, C3–H4; formed C1–H4, O2–C3
reaction energy: -7.6 ± 0.4 kcal/mol
barrier: 103.6 ± 2.0 kcal/mol

reactant: C[CH:1](C)[CH:2]1[O:3][C:4]1(C)C
product: C[CH:1](C)[C:4](C)(C)[CH:2]=[O:3]
bonds: broken C1–C2, O3–C4; formed C1–C4
reaction energy: -14.7 ± 0.3 kcal/mol
barrier: 58.0 ± 2.0 kcal/mol

reactant: CC(C)C1[O:1][C:2]1(C)[CH3:3]
product: CC(C)C([OH:1])[C:2](C)=[CH2:3]
bonds: broken O1–C2, C3–H4; formed O1–H4
reaction energy: -6.6 ± 0.3 kcal/mol
barrier: 59.6 ± 0.3 kcal/mol

reactant: CC(C)[CH:1]1[O:2][C:3]1(C)C
product: CC(C)[C:1](=[O:2])[CH:3](C)C
bonds: broken C1–H4, O2–C3; formed C3–H4
reaction energy: -20.7 ± 0.3 kcal/mol
barrier: 60.5 ± 2.0 kcal/mol

reactant: CC(C)[CH:1]1O[C:2]1(C)C
product: CC(C)/[CH:1]=[O+]/[C-:2](C)C
bonds: broken C1–C2
reaction energy: 46.6 ± 0.3 kcal/mol
barrier: 60.9 ± 2.0 kcal/mol

reactant: CC(C)[CH:1]1[O:2][C:3]1(C)[CH3:4]
product: CC(C)[CH:1]([C:3](C)=[O:2])[CH3:4]
bonds: broken C1–O2, C3–C4; formed C1–C4
reaction energy: -20.4 ± 0.3 kcal/mol
barrier: 68.2 ± 2.0 kcal/mol

reactant: CO[C@@]1(C)C[CH2:1][C@:2](C)([Cl:3])C1
product: COC1(C)C[CH:1]=[C:2](C)C1.[ClH:3]
bonds: broken C1–H4, C2–Cl3; formed Cl3–H4
reaction energy: 18.6 ± 0.7 kcal/mol
barrier: 47.6 ± 0.7 kcal/mol

reactant: C[C@@]1(Cl)C[C@@:2](C)([O:1]C)[CH2:3]C1
product: CC1(Cl)C[C:2](C)=[CH:3]C1.C[OH:1]
bonds: broken O1–C2, C3–H4; formed O1–H4
reaction energy: 16.1 ± 0.7 kcal/mol
barrier: 68.4 ± 0.7 kcal/mol

reactant: C[C@]1(Cl)CC[C@@:2]([O:1]C)([CH3:3])C1
product: CC1(Cl)CC[C:2](=[CH2:3])C1.C[OH:1]
bonds: broken O1–C2, C3–H4; formed O1–H4
reaction energy: 18.6 ± 0.7 kcal/mol
barrier: 68.5 ± 0.7 kcal/mol

reactant: CO[C@@:1]1(C)CC[C@:2](C)([Cl:3])[CH2:4]1
product: CO[C:1](C)(CC[C:2](C)=[CH2:4])[Cl:3]
bonds: broken C1–C4, C2–Cl3; formed C1–Cl3
reaction energy: 14.6 ± 0.7 kcal/mol
barrier: 77.3 ± 0.7 kcal/mol

reactant: CO[C@@]1(C)C[CH2:1][C@@:2](Cl)([CH3:3])C1
product: COC(C)(C[CH3:1])C[C:2](Cl)=[CH2:3]
bonds: broken C1–C2, C3–H4; formed C1–H4
reaction energy: 21.6 ± 0.7 kcal/mol
barrier: 94.7 ± 2.1 kcal/mol

reactant: CC/[C:1](=N/Br)[Cl:2].O[NH:3]CCF
product: CC/[C:1](=N/Br)[N:3](O)CCF.[ClH:2]
bonds: broken C1–Cl2, N3–H4; formed C1–N3, Cl2–H4
reaction energy: -1.0 ± 0.8 kcal/mol
barrier: 19.1 ± 0.8 kcal/mol

reactant: C=C[Si@@](C)(OC)[C@@:1](C)([OH:2])[F:3]
product: C=C[Si](C)(OC)[C:1](C)=[O:2].[FH:3]
bonds: broken C1–F3, O2–H4; formed F3–H4
reaction energy: 10.7 ± 0.7 kcal/mol
barrier: 41.9 ± 0.7 kcal/mol

reactant: C=C[Si@@](C)(OC)[C@:1](O)([CH3:2])[F:3]
product: C=C[Si](C)(OC)[C:1](O)=[CH2:2].[FH:3]
bonds: broken C1–F3, C2–H4; formed F3–H4
reaction energy: 16.6 ± 0.7 kcal/mol
barrier: 45.8 ± 0.7 kcal/mol

reactant: CO[Si@:2](C)(C=[CH2:1])[C@:3](C)(F)[OH:4]
product: CO/[Si:2](C)=C\[CH3:1].C[C:3](F)=[O:4]
bonds: broken Si2–C3, O4–H5; formed C1–H5
reaction energy: 29.9 ± 0.7 kcal/mol
barrier: 50.9 ± 0.7 kcal/mol

reactant: CO[Si@@](C)([C@](C)(F)[OH:3])[CH:2]=[CH2:1]
product: CO[Si@@]1(C)[C@](C)(F)[O:3][CH2:1][CH2:2]1
bonds: broken O3–H4; formed C1–O3, C2–H4
reaction energy: -7.7 ± 0.7 kcal/mol
barrier: 70.5 ± 0.7 kcal/mol

reactant: CO[Si@@](C)([C@](C)(F)[OH:3])[CH:2]=[CH2:1]
product: CO[Si@@]1(C)[C@](C)(F)[O:3][C@@H:2]1[CH3:1]
bonds: broken O3–H4; formed C1–H4, C2–O3
reaction energy: 8.2 ± 0.7 kcal/mol
barrier: 70.6 ± 0.7 kcal/mol

reactant: C=C[Si@:1](C)([C@@](C)(O)F)[O:2][CH3:3]
product: C=C[Si@H:1](C)[C@@](C)(O)F.[O:2]=[CH2:3]
bonds: broken Si1–O2, C3–H4; formed Si1–H4
reaction energy: 50.9 ± 0.7 kcal/mol
barrier: 81.9 ± 0.7 kcal/mol

reactant: FC1=C2CNC[CH:1]2[O:2][CH2:3][O:4]1
product: FC(C1=[CH:1]CNC1)=[O:4].[O:2]=[CH2:3]
bonds: broken C1–O2, C3–O4
reaction energy: 0.3 ± 0.7 kcal/mol
barrier: 25.0 ± 0.7 kcal/mol

reactant: FC1=C2CNC[CH:1]2O[CH2:2][O:3]1
product: FC(C1=[C:1](O[CH3:2])CNC1)=[O:3]
bonds: broken C1–H4, C2–O3; formed C2–H4
reaction energy: -13.0 ± 0.7 kcal/mol
barrier: 64.4 ± 2.1 kcal/mol

reactant: FC1=[C:1]2C(C[NH:3][CH2:2]2)OCO1
product: FC1=[CH:1]C(C[N:3]=[CH2:2])OCO1
bonds: broken C1–C2, N3–H4; formed C1–H4
reaction energy: 8.9 ± 0.7 kcal/mol
barrier: 80.2 ± 0.7 kcal/mol

reactant: S=[C:1]([Br:2])[C@@H:3]1S[C@H]1CS
product: S=[C:1]=[C:3]1SC1CS.[BrH:2]
bonds: broken C1–Br2, C3–H4; formed Br2–H4
reaction energy: 32.2 ± 0.6 kcal/mol
barrier: 46.5 ± 0.6 kcal/mol

reactant: S=C(Br)[C@@H:1]1[S:2][C@H:3]1CS
product: S=C(Br)/[C:1]([SH:2])=[CH:3]/CS
bonds: broken C1–H4, S2–C3; formed S2–H4
reaction energy: 1.6 ± 0.6 kcal/mol
barrier: 59.2 ± 2.1 kcal/mol

reactant: SC[C@@H]1S[C@H:2]1C(Br)=[S:1]
product: SCC1S/[C:2]1=C(\Br)[SH:1]
bonds: broken C2–H3; formed S1–H3
reaction energy: 10.9 ± 0.6 kcal/mol
barrier: 63.3 ± 0.6 kcal/mol

reactant: S=C(Br)[C@@H]1[S:1][C@H:2]1[CH2:3]S
product: S=C(Br)C([SH:1])/[CH:2]=[CH:3]/S
bonds: broken S1–C2, C3–H4; formed S1–H4
reaction energy: 5.9 ± 0.6 kcal/mol
barrier: 63.7 ± 0.6 kcal/mol

reactant: S=C(Br)[C@@H]1S[C@H:1]1[CH2:2][SH:3]
product: S=C(Br)C1S[CH2:1]1.[CH2:2]=[S:3]
bonds: broken C1–C2, S3–H4; formed C1–H4
reaction energy: 29.3 ± 0.6 kcal/mol
barrier: 99.9 ± 0.6 kcal/mol

reactant: CCCC(=[S:1])[CH:2](C)[O:3][CH3:4]
product: CCC/C([SH:1])=[CH:2]\C.[O:3]=[CH2:4]
bonds: broken C2–O3, C4–H5; formed S1–H5
reaction energy: 14.1 ± 0.6 kcal/mol
barrier: 46.0 ± 0.7 kcal/mol

reactant: COC(C)C([CH2:3][CH2:2][CH3:1])=[S:4]
product: COC(C)C(=[CH2:3])[SH:4].[CH2:1]=[CH2:2]
bonds: broken C1–H5, C2–C3; formed S4–H5
reaction energy: 27.9 ± 0.6 kcal/mol
barrier: 52.2 ± 0.7 kcal/mol

reactant: CC[CH2:1]C(C(C)OC)=[S:2]
product: CC/[CH:1]=C(/C(C)OC)[SH:2]
bonds: broken C1–H3; formed S2–H3
reaction energy: -0.1 ± 0.6 kcal/mol
barrier: 61.9 ± 0.6 kcal/mol

reactant: C[C:1]1=N[NH:2][CH2:3]/C(=[CH:4]/S)OC1
product: C[C@@:1]1(N=[NH:2])COC(=[CH2:3])[C@H:4]1S
bonds: broken N2–C3; formed C1–C4
reaction energy: -0.6 ± 0.7 kcal/mol
barrier: 49.2 ± 0.7 kcal/mol

reactant: CC1=NNC/C(=[CH:1]/S)[O:2][CH2:3]1
product: CC1=NNCC(=[O:2])[CH:1](S)[CH2:3]1
bonds: broken O2–C3; formed C1–C3
reaction energy: -20.1 ± 0.7 kcal/mol
barrier: 50.0 ± 2.1 kcal/mol

reactant: CC1=N[NH:1]C/C(=C/[SH:2])OC1
product: CC1=N[NH2+:1]C/C(=C/[S-:2])OC1
bonds: broken S2–H3; formed N1–H3
reaction energy: 34.4 ± 0.7 kcal/mol
barrier: 56.1 ± 0.7 kcal/mol

reactant: C[C@@]1(F)C[C@@H]1[N:1](C)[CH2:2][NH2:3]
product: C[C@@]1(F)C[C@@H]1[NH:1]C.[CH2:2]=[NH:3]
bonds: broken N1–C2, N3–H4; formed N1–H4
reaction energy: 20.9 ± 0.6 kcal/mol
barrier: 58.4 ± 0.7 kcal/mol

reactant: CN(CN)[C@H]1C[C@@:1]1([CH3:2])[F:3]
product: CN(CN)C1C[C:1]1=[CH2:2].[FH:3]
bonds: broken C1–F3, C2–H4; formed F3–H4
reaction energy: 24.2 ± 0.6 kcal/mol
barrier: 69.8 ± 0.6 kcal/mol

reactant: CN(CN)[C@H]1[CH2:1][C@@:2]1(C)[F:3]
product: CN(CN)C1[CH:1]=[C:2]1C.[FH:3]
bonds: broken C1–H4, C2–F3; formed F3–H4
reaction energy: 32.8 ± 0.6 kcal/mol
barrier: 76.6 ± 0.6 kcal/mol

reactant: C=C(C)[CH2:1]/C(C)=[N:2]/N(C)C
product: C=C(C)/[CH:1]=C(\C)[NH:2]N(C)C
bonds: broken C1–H3; formed N2–H3
reaction energy: 7.1 ± 0.7 kcal/mol
barrier: 59.5 ± 0.7 kcal/mol

reactant: CN(C)/[N:4]=C(/C[C:2](C)=[CH2:1])[CH3:3]
product: CN(C)[N:4]1C(=[CH2:3])C[CH:2](C)[CH2:1]1
bonds: broken C3–H5; formed C1–N4, C2–H5
reaction energy: -3.6 ± 0.7 kcal/mol
barrier: 72.5 ± 2.1 kcal/mol

reactant: C=C(C)C/C(=N/[N:2](C)[CH3:3])[CH3:1]
product: C=C(C)CC(/N=[N:2]/C)=[CH2:1].[CH4:3]
bonds: broken C1–H4, N2–C3; formed C3–H4
reaction energy: 15.0 ± 0.7 kcal/mol
barrier: 73.4 ± 0.7 kcal/mol

reactant: CC(=[CH2:1])[CH2:2]/C(C)=N/N(C)C
product: CC([CH3:1])=[CH:2]/C(C)=N/N(C)C
bonds: broken C2–H3; formed C1–H3
reaction energy: -1.1 ± 0.7 kcal/mol
barrier: 77.7 ± 0.7 kcal/mol

reactant: C/C(N=[O:3])=[C:2](\O)[CH3:1]
product: CC1=N[O:3][CH2:1][CH:2]1O
bonds: broken C1–H4; formed C1–O3, C2–H4
reaction energy: -13.2 ± 0.5 kcal/mol
barrier: 64.5 ± 0.5 kcal/mol

reactant: C/C(O)=[C:1](\N=[O:3])[CH3:2]
product: CC(O)=[C:1]=N[O:3][CH3:2]
bonds: broken C1–C2; formed C2–O3
reaction energy: 24.6 ± 0.5 kcal/mol
barrier: 88.6 ± 0.5 kcal/mol